Reactions found by calculation (gas phase, electronic energies; relative to separate molecules; closed-shell steps only; ±0.9 kcal/mol)

CNC(N)[CH:2]=[CH2:1].N1O[C@H]2[C@@H]1[C@H]2[NH2:3]>>CN[C@H](N)[C@@H:2]([CH3:1])[NH:3][C@@H]1[C@@H]2NO[C@@H]21
broken N3–H4; formed C1–H4, C2–N3
Ea = 57.8 kcal/mol, reaction energy -18.1 kcal/mol